[1,2] shift of a group: 9 computed examples (electronic energies, gas phase; closed-shell steps only)

barrier in kJ/mol
C=CSON(C)/C=C/C → C=CS(=O)N(C)/C=C/C: 47 ± 9
CSC1COCNO1 → CSC1COC[NH+]1[O-]: 235 ± 9
CCC1(C)CNOCO1 → CCC1(C)C[NH+]([O-])CO1: 265 ± 9
CN1CCON1 → CN1CC[NH+]1[O-]: 262 ± 9
COCO/C(CCO)=[O+]\C → COCO[C][O+](C)CCO: 420 ± 2
CC(OCN)PO → CC=[PH](O)OCN: 266 ± 2
N#CC1=CCC1Cl → [C-]#[N+]C1=CCC1Cl: 245 ± 2
CCC(O)(C#CO)OC → CC/C(O)=C(/[C]O)OC: 255 ± 2
OC1CCSNO1 → N=S1CCC(O)O1: 157 ± 9